Easiest reactions found, calculated (gas phase, electronic energies; relative to separate molecules; machine-learned potential, ±0.8 kcal/mol)

reaction, barrier, reaction energy (kcal/mol)
C=[N+](C)[O-].N#CCOC(F)(F)F>>CN1CN=C(COC(F)(F)F)O1  10.2  -26.0